Calculated relative energies of isomers, kJ/mol (gas phase, electronic energies; best shapes found; ±3 kJ/mol)

| isomer | energy |
|---|---|
| C1=C[C@]23CN2CC[C@H]3CO1 | 0 |
| C#C[C@H]1CNCC[C@@H]1C=O | 11 |
| C#CC1=C(CO)CCNC1 | 41 |
| C1=COCC2CCNCC=12 | 115 |

---

| isomer | energy |
|---|---|
| C[Si](C)(C)C/C=[O+]/[B-](F)(F)F | 0 |
| C[Si](C)(C)C(CF)OB(F)F | 91 |
| C[Si](C)(C)C(F)COB(F)F | 93 |
| C[Si](C)(C)C1C[O+]1[B-](F)(F)F | 117 |